Isomers by computed energy, kcal/mol (electronic energies, gas phase; best shapes found; ±0.6 kcal/mol)

C=COC[C@@]1(N)OC=C[C@H]1N < C=COCC(=N)C(N)CC=O < C=COCC(=N)C(N)/C=C\O
0, 1, 7

C=CC#CC(C)/C=C/Cl < C=C=C=CC(C)/C=C/Cl < C=C=C=CC(C=C)CCl < C=C=C=C1[C@@H](C)[C@@H]1CCl
0, 9, 11, 22

C=C1N=C(N)CC1F < C=C1CC(N)=NC1F < C#CC(F)/N=C(/C)N < C=C(N)N1C(=C)C1F
0, 2, 37, 53

Cl[C@@]12CCN[C@@H](C1)NC2 < C=C[C@@]1(Cl)CN[C@@H](N)C1 ≈ C=CC(C)(Cl)CNC=N < C=CC(Cl)(CN)CC=N
0, 10, 10, 21